Calculated start, saddle point and product (gas phase, electronic energies; machine-learned potential, ±0.6 kcal/mol)

C=C/C(F)=C(/O)C(=C)N → NC1=C(O)C(F)=CCC1 (ring closure (ring of 6))

Reactant (Å):
C 0.90 -2.13 -0.03
C 1.42 -1.19 0.77
C 1.25 0.24 0.60
F 2.37 0.95 0.97
C 0.25 0.99 0.10
O 0.42 2.33 -0.08
C -1.09 0.51 -0.28
C -1.70 1.05 -1.35
N -1.71 -0.40 0.58
H 1.06 -3.17 0.18
H 0.32 -1.87 -0.90
H 2.04 -1.47 1.61
H 1.34 2.54 0.13
H -2.70 0.75 -1.63
H -1.21 1.82 -1.92
H -2.46 -0.91 0.15
H -1.07 -1.03 1.05

Transition state (Å), 24 kcal/mol above it:
C 0.92 -1.45 -1.20
C 1.65 -0.96 -0.13
C 1.41 0.31 0.36
F 2.34 0.84 1.20
C 0.18 0.98 0.40
O 0.07 2.06 1.24
C -1.03 0.36 0.04
C -1.15 -0.59 -0.98
N -2.11 0.67 0.84
H 0.89 -2.52 -1.38
H 0.87 -0.84 -2.09
H 2.28 -1.61 0.47
H 0.93 2.21 1.64
H -2.01 -1.25 -0.90
H -0.93 -0.30 -1.99
H -2.96 0.16 0.66
H -1.94 0.94 1.79

Product (Å), at -24 kcal/mol:
C 0.56 -1.18 -1.24
C 1.63 -0.93 -0.21
C 1.41 0.04 0.67
F 2.33 0.41 1.58
C 0.17 0.80 0.75
O 0.11 1.93 1.53
C -0.91 0.37 0.08
C -0.84 -0.92 -0.69
N -2.12 1.06 0.10
H 0.62 -2.20 -1.61
H 0.74 -0.52 -2.10
H 2.58 -1.45 -0.23
H 0.94 2.02 2.00
H -1.14 -1.74 -0.03
H -1.55 -0.89 -1.51
H -2.93 0.47 0.02
H -2.20 1.71 0.87

Bond lengths, start to saddle to product (Å; atoms in order): C1–C8 4.31, 2.25, 1.53